Easiest reactions found, calculated (gas phase, no zero-point energy; reactants and products apart; closed-shell steps only; machine-learned potential)

reaction, reaction energy, barrier (eV)
CN(N)CCS.C[C@@H]1C(=N)[C@H]1C >> C[C@H]1[C@H](C)C1(N)[C@H](S)CN(C)N  -1.53 ± 0.04  3.55 ± 0.04
COCc1ccc(C#N)[nH]1 >> C=C1C=CC(C#N)=N1.CO  1.30 ± 0.03  2.11 ± 0.03
COCc1ccc(C#N)[nH]1 >> COCC1=NC(C#N)C=C1  0.89 ± 0.03  2.37 ± 0.03
COCc1ccc(C#N)[nH]1 >> C=C1CC=C(C#N)N1.C=O  1.44 ± 0.03  2.75 ± 0.03
COCc1ccc(C#N)[nH]1 >> CO/C=C1/C=CC(C#N)=N1.[H][H]  1.72 ± 0.03  3.66 ± 0.03
COCc1ccc(C#N)[nH]1 >> COCC1=NC(=C=N)C=C1  1.48 ± 0.03  3.73 ± 0.03
COCc1ccc(C#N)[nH]1 >> N#CC1C=CC2(COC2)N1  1.41 ± 0.03  3.84 ± 0.03
FC#CC1(Br)CCC1 >> FC(Br)=C=C1CCC1  -0.46 ± 0.02  1.90 ± 0.03
FC#CC1(Br)CCC1 >> Br.FC#CC1=CCC1  0.86 ± 0.03  2.17 ± 0.03
FC#CC1(Br)CCC1 >> F[C]C(Br)=C1CCC1  0.77 ± 0.02  2.22 ± 0.09
FC#CC1(Br)CCC1 >> F[C]C1=C(Br)CCC1  -0.01 ± 0.02  2.45 ± 0.02
FC#CC1(Br)CCC1 >> FC#CC1(CBr)CC1  0.04 ± 0.02  2.62 ± 0.02
C/C=C1/C(F)P1F >> CC1/C(=C\F)P1F  -0.19 ± 0.02  1.03 ± 0.09
C/C=C1/C(F)P1F >> C=C/C(=C\F)PF  -0.45 ± 0.02  1.88 ± 0.09
C/C=C1/C(F)P1F >> CC(F)C1=CP1F  -0.44 ± 0.02  2.64 ± 0.02
C/C=C1/C(F)P1F >> C=CC1=PC1F.F  1.19 ± 0.02  2.92 ± 0.02